Calculated reactions, lowest barriers found (gas phase, no zero-point energy; relative to separate molecules; from a machine-learned potential)

C=N[C@H](C)[C@]12C[C@H]1[C@H]2N

| product | barrier (kcal/mol) | reaction energy (kcal/mol) | kind |
|---|---|---|---|
| C=N[C@H](C)[C@@H]1C[C@H]1C=N | 37.6 ± 0.6 | -23.1 ± 0.6 |  |
| C[C@H]1NCN[C@@H]2[C@@H]3C[C@@]132 | 85.5 ± 0.6 | 17.3 ± 0.6 |  |

---

CP1CC=CN1.SC1=NS1

| product | barrier (kcal/mol) | reaction energy (kcal/mol) | kind |
|---|---|---|---|
| CP1CCC(N2SC2=S)N1 | 2.5 ± 0.7 | -28.1 ± 0.7 | addition |
| CP1C[C@H]2SN=C(S)[C@H]2N1 | 20.8 ± 0.7 | -57.3 ± 0.7 |  |

---

C/N=N/[C@]1(C)S[C@H]1[SiH2]C

| product | barrier (kcal/mol) | reaction energy (kcal/mol) | kind |
|---|---|---|---|
| C/N=N/C(C)=C/S[SiH2]C | 38.4 ± 2.1 | -15.1 ± 0.6 |  |
| C=C(/N=N/C)C(S)[SiH2]C | 59.4 ± 2.1 | 3.5 ± 0.6 |  |
| C/N=N/[C@@]1(C)C[Si@@H](C)S1 | 67.6 ± 0.6 | -26.4 ± 0.6 |  |